Lowest calculated barriers found (gas phase, electronic energies; products apart)

{"reactant": "O=NOCc1cccs1", "reactions_kj_mol": [{"product": "N=O.O=Cc1cccs1", "barrier": 158, "reaction_energy": 32, "error": 9}, {"product": "C=C1SC=CC1ON=O", "barrier": 212, "reaction_energy": 78, "error": 3, "type": "[3,3] sigmatropic shift"}, {"product": "C=O.O=Nc1cccs1", "barrier": 245, "reaction_energy": 62, "error": 3, "type": "loss of formaldehyde"}]}